Computed reactions, easiest found (gas phase, no zero-point energy; relative to separate molecules; products apart, ions in contact; closed-shell steps only)

reactant: NO.O=C(O)C1CS1
product: ONC(O)(O)C1CS1
barrier: 166 ± 2 kJ/mol
reaction energy: -17 ± 2 kJ/mol

reactant: NO.O=C(O)C1CS1
product: NOC(=O)C1CS1.O
barrier: 170 ± 2 kJ/mol
reaction energy: -9 ± 2 kJ/mol

reactant: NO.O=C(O)C1CS1
product: O=C(O)C(CS)NO
barrier: 189 ± 2 kJ/mol
reaction energy: -75 ± 2 kJ/mol

reactant: NO.O=C(O)C1CS1
product: NOC(CS)C(=O)O
barrier: 218 ± 2 kJ/mol
reaction energy: -56 ± 2 kJ/mol

reactant: NO.O=C(O)C1CS1
product: NOSCCC(=O)O
barrier: 255 ± 9 kJ/mol
reaction energy: -33 ± 2 kJ/mol


reactant: C#CC(=O)F.O=C1OSC2=C1N2
product: O=C1OSC2(C=C=C([O-])F)[NH+]=C12
barrier: 41 ± 4 kJ/mol
reaction energy: -50 ± 9 kJ/mol


reactant: CC[C@@H](OC)[C@@](C)(F)CN
product: C=C(CN)C(CC)OC.F
barrier: 237 ± 3 kJ/mol
reaction energy: 68 ± 3 kJ/mol

reactant: CC[C@@H](OC)[C@@](C)(F)CN
product: CCC(OC)/C(C)=C/N.F
barrier: 238 ± 3 kJ/mol
reaction energy: 38 ± 3 kJ/mol

reactant: CC[C@@H](OC)[C@@](C)(F)CN
product: CCC(OC)/C(C)=C\N.F
barrier: 256 ± 3 kJ/mol
reaction energy: 37 ± 3 kJ/mol


reactant: C#[N+][O-].CN(C)C1CS1
product: C[N+](C)(/C=N\[O-])C1CS1
barrier: 64 ± 3 kJ/mol
reaction energy: 29 ± 3 kJ/mol


reactant: CS.ClC1CS1
product: C[SH+]CC=S.[Cl-]
barrier: 124 ± 2 kJ/mol
reaction energy: 74 ± 2 kJ/mol


reactant: BrC1CS1.CS
product: Br.CSC1CS1
barrier: 188 ± 2 kJ/mol
reaction energy: -28 ± 2 kJ/mol